Lowest calculated barriers found (electronic energies, gas phase; relative to separate molecules; products apart, ions in contact; closed-shell steps only)

# C=C(C)[C@H]1O[C@@H]1O
1. C=C(C)C(O)C=O; barrier 43.3 ± 0.3 kcal/mol   energy change -16.4 ± 0.3 kcal/mol
2. CC(C)=CC(=O)O; barrier 51.9 ± 0.3 kcal/mol   energy change -43.7 ± 0.3 kcal/mol
3. CC(C)=COC=O; barrier 60.5 ± 2.0 kcal/mol   energy change -27.6 ± 0.3 kcal/mol
4. C=C(C)COC=O; barrier 75.2 ± 0.3 kcal/mol   energy change -25.4 ± 0.3 kcal/mol
5. C=C1CC1C(O)O; barrier 75.6 ± 0.3 kcal/mol   energy change 6.6 ± 0.3 kcal/mol

---

# C=C=C1CC(C)(C)C1N
1. CC#CCC(C)(C)C=N; barrier 40.9 ± 0.7 kcal/mol   energy change -9.5 ± 0.6 kcal/mol
2. C=C=CCC(C)(C)C=N; barrier 85.2 ± 0.6 kcal/mol   energy change -5.0 ± 0.6 kcal/mol
3. C=C=C(C=N)CC(C)C; barrier 88.1 ± 0.6 kcal/mol   energy change -9.6 ± 0.6 kcal/mol

---

# CC/C(=N\CCl)C1(F)CC1
1. C=N/C(=C/C)C1(F)CC1.Cl; barrier 42.3 ± 0.7 kcal/mol   energy change 20.4 ± 0.7 kcal/mol  (loss of hydrogen chloride)
2. CC/C(=N\CCl)C1=CC1.F; barrier 81.4 ± 0.7 kcal/mol   energy change 37.2 ± 0.7 kcal/mol  (loss of hydrogen fluoride)
3. CC=C=NCCl.FC1CC1; barrier 103.7 ± 0.7 kcal/mol   energy change 35.2 ± 0.7 kcal/mol

---

# CC(C)N(C)CC1CCC1
1. C=C.C=CCN(C)C(C)C; barrier 69.6 ± 2.1 kcal/mol   energy change 22.0 ± 0.7 kcal/mol  (retro-[2+2] cycloaddition)

---

# CCN(CBr)SC#CC=S
1. C=NCC.S=C=C(Br)C=S; barrier 26.6 ± 0.7 kcal/mol   energy change 4.2 ± 0.7 kcal/mol
2. C/C=N/CBr.S=C=CC=S; barrier 33.2 ± 0.7 kcal/mol   energy change -7.3 ± 0.7 kcal/mol
3. CC/N=C\Br.S=C=CC=S; barrier 40.7 ± 0.7 kcal/mol   energy change -6.5 ± 0.7 kcal/mol
4. CCNCBr.S=C=C=C=S; barrier 47.4 ± 0.7 kcal/mol   energy change -15.4 ± 0.7 kcal/mol

---

# C=CCOC(C)(C)C(=C)C
1. C=CC=O.CC(C)=C(C)C; barrier 47.5 ± 0.4 kcal/mol   energy change 3.2 ± 0.4 kcal/mol
2. CC1(C)OC[C@H]2CC[C@@H]1C2; barrier 81.5 ± 0.4 kcal/mol   energy change -35.4 ± 0.4 kcal/mol

---

# CN1SC(=C=O)C1=S
1. C/N=C1\SC(=O)C1=S; barrier 30.8 ± 2.1 kcal/mol   energy change -20.8 ± 0.6 kcal/mol  ([3,3] sigmatropic shift)
2. C=[N+]1SC(C=O)=C1[S-]; barrier 68.7 ± 0.6 kcal/mol   energy change 15.7 ± 0.6 kcal/mol  ([1,5] hydrogen shift)

---

# C[C@H]1S[C@H]2[C@H](O)[C@H]21
1. C/C=C\C(O)C=S; barrier 42.8 ± 2.1 kcal/mol   energy change -10.9 ± 0.5 kcal/mol
2. C[C@@H]1C[C@H](C=O)S1; barrier 59.9 ± 0.5 kcal/mol   energy change -23.1 ± 0.5 kcal/mol
3. C[C@@H](S)[C@H]1C=C1O; barrier 60.5 ± 2.1 kcal/mol   energy change 19.1 ± 0.5 kcal/mol

---

# CC(=N)O/C(F)=C\B1CC1
1. CC12CCB(C=C(F)O1)N2; barrier 6.4 ± 0.7 kcal/mol   energy change -38.2 ± 0.8 kcal/mol
2. CC#N.O=C(F)CB1CC1; barrier 19.7 ± 0.7 kcal/mol   energy change -12.9 ± 0.7 kcal/mol

---

# C/C(O)=C(/O)C(O)O
1. C/C(O)=C(/O)C=O.O; barrier 40.7 ± 0.3 kcal/mol   energy change 0.8 ± 0.3 kcal/mol  (loss of water)
2. CC(O)C(=O)C=O.O; barrier 54.7 ± 0.3 kcal/mol   energy change 8.6 ± 0.3 kcal/mol  (loss of water)
3. CC(O)C(O)(O)C=O; barrier 61.5 ± 0.3 kcal/mol   energy change -3.7 ± 0.3 kcal/mol
4. C=C(O)/C(O)=C/O.O; barrier 62.0 ± 0.3 kcal/mol   energy change 17.8 ± 0.3 kcal/mol  (loss of water)
5. CC(O)C(=O)C(O)O; barrier 65.4 ± 0.3 kcal/mol   energy change -5.4 ± 0.3 kcal/mol
6. CC(=O)/C(O)=C/O.O; barrier 69.5 ± 0.3 kcal/mol   energy change 4.6 ± 0.3 kcal/mol  (loss of water)

---

# C=C1N[SiH2]1.N=NC1OCO1
1. C1OC(=NNCC2N[SiH2]2)O1; barrier 30.5 ± 0.8 kcal/mol   energy change -35.9 ± 0.7 kcal/mol  (addition)
2. CC1(NN=C2OCO2)N[SiH2]1; barrier 31.5 ± 0.8 kcal/mol   energy change -38.3 ± 0.7 kcal/mol  (addition)

---

# CNC(NC)=C(Br)C(O)Cl
1. CNC(=[NH+]\C)/C(Br)=C\O.[Cl-]; barrier 4.7 ± 0.7 kcal/mol   energy change -9.8 ± 0.7 kcal/mol  (dissociation)